Calculated start, saddle point and product (gas phase, electronic energies; machine-learned potential, ±0.7 kcal/mol)

CNC(C)(N)N=C=C(C)C → C/N=C(\C)N.CC(C)C#N

Reactant (Å):
C 0.942 0.242 1.966
N 0.508 1.296 1.057
C -0.880 1.274 0.684
C -1.789 1.167 1.891
N -1.167 2.503 -0.020
N -1.268 0.115 -0.224
C -0.399 -0.539 -0.789
C 0.493 -1.263 -1.430
C 1.011 -2.552 -0.852
C 0.990 -0.851 -2.787
H 0.575 0.444 2.970
H 0.616 -0.762 1.674
H 2.028 0.249 2.001
H 1.071 1.260 0.217
H -1.545 1.959 2.594
H -2.819 1.279 1.562
H -1.692 0.195 2.372
H -2.039 2.402 -0.524
H -0.445 2.686 -0.706
H 0.589 -2.752 0.130
H 0.763 -3.390 -1.507
H 2.099 -2.521 -0.759
H 0.547 0.087 -3.112
H 2.076 -0.735 -2.781
H 0.750 -1.615 -3.530

Transition state (Å), 13.2 kcal/mol above it:
C 0.776 -0.016 1.985
N 0.441 0.903 0.907
C -0.821 1.315 0.777
C -1.811 1.182 1.882
N -1.052 2.294 -0.151
N -1.710 -0.404 -0.397
C -0.703 -0.760 -0.920
C 0.593 -0.970 -1.314
C 1.291 -2.211 -0.808
C 1.064 -0.454 -2.651
H 0.625 0.466 2.948
H 0.182 -0.931 1.941
H 1.826 -0.275 1.885
H 0.814 0.520 -0.007
H -1.565 1.889 2.678
H -2.805 1.403 1.508
H -1.814 0.174 2.281
H -1.990 2.283 -0.518
H -0.355 2.347 -0.880
H 0.877 -2.544 0.143
H 1.201 -3.042 -1.516
H 2.359 -2.026 -0.667
H 0.502 0.424 -2.971
H 2.119 -0.176 -2.603
H 0.971 -1.212 -3.437

Product (Å), at -25.7 kcal/mol:
C 0.915 0.316 2.457
N 0.635 1.130 1.286
C -0.580 1.476 1.093
C -1.753 1.073 1.940
N -0.871 2.347 0.061
N -1.987 -0.811 -0.920
C -0.850 -0.828 -1.136
C 0.592 -0.835 -1.409
C 1.196 -2.177 -1.003
C 0.852 -0.513 -2.880
H 0.672 0.836 3.387
H 0.360 -0.628 2.451
H 1.976 0.081 2.475
H 1.011 -0.051 -0.774
H -1.659 1.516 2.932
H -2.691 1.403 1.502
H -1.784 -0.008 2.054
H -1.749 2.191 -0.403
H -0.095 2.496 -0.565
H 1.025 -2.382 0.052
H 0.766 -2.989 -1.588
H 2.270 -2.157 -1.180
H 0.431 0.453 -3.153
H 1.925 -0.485 -3.058
H 0.414 -1.273 -3.525

Bond lengths, start to saddle to product (Å; atoms in order): N2–H14 1.01, 1.06, 2.40; C3–N6 1.52, 2.26, 3.36; C8–H14 3.07, 1.99, 1.09


CCC(=O)/C(NC)=C(/C)F → CC[C@@]1(O)/C(=N/C)[C@@]1(C)F

Reactant (Å):
C -0.196 -3.455 -0.553
C -0.267 -1.976 -0.882
C -0.113 -1.107 0.342
O 0.065 -1.599 1.443
C -0.215 0.382 0.260
N -0.099 1.065 1.492
C 1.138 1.829 1.652
C -0.470 1.087 -0.856
C -0.742 2.540 -0.955
F -0.501 0.474 -2.058
H 0.752 -3.709 -0.085
H -0.986 -3.739 0.141
H -0.305 -4.045 -1.461
H 0.505 -1.690 -1.599
H -1.211 -1.720 -1.363
H -0.141 0.355 2.215
H 1.141 2.685 0.980
H 2.036 1.235 1.455
H 1.184 2.205 2.672
H 0.106 3.074 -1.385
H -1.600 2.693 -1.609
H -0.959 2.939 0.032

Transition state (Å), 50.6 kcal/mol above it:
C -0.455 -3.275 -0.228
C -0.648 -1.884 -0.838
C -0.470 -0.827 0.200
O -1.292 -0.951 1.250
C 0.503 0.213 0.317
N 0.771 0.731 1.474
C 1.411 2.032 1.490
C 0.127 0.862 -0.906
C -0.473 2.214 -1.008
F 0.523 0.362 -2.099
H 0.535 -3.374 0.214
H -1.195 -3.462 0.545
H -0.561 -4.035 -1.001
H 0.054 -1.729 -1.649
H -1.658 -1.809 -1.247
H -0.912 -0.362 1.931
H 0.697 2.823 1.732
H 1.887 2.284 0.537
H 2.171 2.037 2.271
H 0.277 2.977 -1.237
H -1.216 2.221 -1.805
H -0.952 2.475 -0.067

Product (Å), at 35.0 kcal/mol:
C -0.316 -2.840 0.386
C -0.464 -1.790 -0.707
C -0.750 -0.430 -0.120
O -1.992 -0.306 0.522
C 0.394 0.374 0.349
N 1.271 0.508 1.241
C 2.221 1.597 1.057
C -0.285 0.823 -0.888
C -1.130 2.057 -0.916
F 0.337 0.597 -2.093
H 0.494 -2.576 1.065
H -1.234 -2.937 0.965
H -0.097 -3.818 -0.041
H 0.445 -1.736 -1.305
H -1.284 -2.046 -1.381
H -1.891 -0.640 1.416
H 2.148 2.265 1.914
H 2.058 2.160 0.136
H 3.226 1.180 1.055
H -0.511 2.932 -1.105
H -1.875 1.971 -1.706
H -1.643 2.178 0.033

Changing bonds at start, saddle and product (Å; atoms numbered as listed): N6–H16 1.01, 2.06, 3.37; C3–C8 2.52, 2.11, 1.54; O4–H16 2.11, 0.98, 0.96